Lowest calculated barriers found (gas phase, no zero-point energy; products apart; closed-shell steps only)

ClCC1C=COCN1
* C=N.O=C/C=C/CCl, barrier 38.2 ± 0.6 kcal/mol, ΔE 24.4 ± 0.6 kcal/mol  (retro-[4+2] cycloaddition)
* C=NC(CCl)CC=O, barrier 51.3 ± 0.6 kcal/mol, ΔE 3.0 ± 0.6 kcal/mol
* C=C1C=COCN1.Cl, barrier 61.1 ± 0.6 kcal/mol, ΔE 11.8 ± 0.6 kcal/mol  (loss of hydrogen chloride)
* Cl[CH-]C1C=COC[NH2+]1, barrier 69.0 ± 0.6 kcal/mol, ΔE 63.5 ± 0.6 kcal/mol  ([1,3] hydrogen shift)
* N=COC/C=C/CCl, barrier 81.4 ± 0.6 kcal/mol, ΔE 5.2 ± 0.6 kcal/mol
* C1=COCN=C1.CCl, barrier 83.1 ± 0.6 kcal/mol, ΔE 17.3 ± 0.6 kcal/mol  (loss of chloromethane)
CC1(N)C=CCCC1
* C=C.C=C/C=C(\C)N, barrier 67.3 ± 0.6 kcal/mol, ΔE 39.3 ± 0.6 kcal/mol  (retro-[4+2] cycloaddition)
* C=C1C=CCCC1.N, barrier 73.2 ± 0.6 kcal/mol, ΔE 12.4 ± 0.6 kcal/mol  (loss of ammonia)
* C.NC1=CC=CCC1, barrier 73.5 ± 0.6 kcal/mol, ΔE 13.5 ± 0.6 kcal/mol  (loss of methane)
* CC1=CCCC=C1.N, barrier 74.3 ± 0.6 kcal/mol, ΔE 13.1 ± 0.6 kcal/mol  (loss of ammonia)
* C[C@@]12CCCC[C@@H]1N2, barrier 78.8 ± 0.6 kcal/mol, ΔE 10.2 ± 0.6 kcal/mol
* CCC/C=C\C(C)=N, barrier 102.0 ± 0.6 kcal/mol, ΔE 13.4 ± 0.6 kcal/mol
C=C1CCB(CO)O1
* C=C(O)CCB1CO1, barrier 44.4 ± 0.6 kcal/mol, ΔE 28.7 ± 0.6 kcal/mol
* CC(=O)CCB1CO1, barrier 51.4 ± 0.6 kcal/mol, ΔE 15.5 ± 0.6 kcal/mol
* C=C1CCCB(O)O1, barrier 53.6 ± 0.6 kcal/mol, ΔE -47.6 ± 0.6 kcal/mol
* C#CCCB(O)CO, barrier 86.5 ± 0.6 kcal/mol, ΔE 24.4 ± 0.6 kcal/mol
* C=C=CCB(O)CO, barrier 92.0 ± 0.6 kcal/mol, ΔE 20.0 ± 0.6 kcal/mol
* C=C1CCBO1.C=O, barrier 133.1 ± 0.6 kcal/mol, ΔE 26.0 ± 0.6 kcal/mol  (loss of formaldehyde)
C/C(Br)=C(/C(C)CF)N(O)S
* C[C@H](Br)/C([C@@H](C)CF)=[N+](/O)[S-], barrier 30.4 ± 0.8 kcal/mol, ΔE -12.7 ± 0.8 kcal/mol  ([1,4] hydrogen shift)
* C[C@@H](CF)/C(=N\O)[C@@](C)(S)Br, barrier 33.2 ± 2.1 kcal/mol, ΔE -25.2 ± 0.8 kcal/mol  ([1,3] shift of a group)
* C/C(Br)=C(\N=S)C(C)CF.O, barrier 43.3 ± 0.8 kcal/mol, ΔE -14.3 ± 2.1 kcal/mol  (loss of water)
* C[C@H](Br)/C([C@@H](C)CF)=[N+](\O)[S-], barrier 50.5 ± 0.8 kcal/mol, ΔE -12.2 ± 0.8 kcal/mol  ([1,4] hydrogen shift)
* C=C(C)/C(=C(/C)Br)N(O)S.F, barrier 62.9 ± 0.8 kcal/mol, ΔE 10.2 ± 0.8 kcal/mol  (loss of hydrogen fluoride)
C=CSC(=N)O
* C=CSC(N)=O, barrier 33.2 ± 0.4 kcal/mol, ΔE -15.7 ± 0.4 kcal/mol  ([1,3] hydrogen shift)
* CC=S.N=C=O, barrier 37.4 ± 0.4 kcal/mol, ΔE -0.2 ± 0.4 kcal/mol  (loss of isocyanic acid)
* C=CS.N=C=O, barrier 46.0 ± 0.4 kcal/mol, ΔE 2.5 ± 0.4 kcal/mol  (loss of isocyanic acid)
* CC=S.N#CO, barrier 47.5 ± 0.4 kcal/mol, ΔE 24.5 ± 0.4 kcal/mol
* C#C.NC(O)=S, barrier 64.7 ± 0.4 kcal/mol, ΔE 24.1 ± 0.4 kcal/mol  (loss of acetylene)
C=C(O)C1CCC(N)=N1
* C=C=O.NC1CCC=N1, barrier 71.0 ± 0.6 kcal/mol, ΔE 30.2 ± 0.6 kcal/mol  (loss of ketene)
* C=C1OC(N)=NC1CC, barrier 89.8 ± 0.6 kcal/mol, ΔE 1.0 ± 0.6 kcal/mol
* C=C(O)C(CC)N=C=N, barrier 95.9 ± 0.6 kcal/mol, ΔE 21.9 ± 0.6 kcal/mol
* C=C=O.NC1=NCCC1, barrier 103.1 ± 0.6 kcal/mol, ΔE 20.7 ± 0.6 kcal/mol  (loss of ketene)
C[C@@]1(CN)C[C@H]1P
* CC(CN)CC=P, barrier 68.5 ± 2.1 kcal/mol, ΔE -4.2 ± 0.5 kcal/mol
* CC(C)(C=P)CN, barrier 72.5 ± 2.1 kcal/mol, ΔE -6.9 ± 0.5 kcal/mol
* C=C(CN)CCP, barrier 88.3 ± 0.5 kcal/mol, ΔE -4.3 ± 0.5 kcal/mol
FP1CC2CC=C21
* C=CC1=CCP1F, barrier 21.6 ± 0.5 kcal/mol, ΔE -30.5 ± 0.5 kcal/mol  (ring opening)
* C=CCC=C=PF, barrier 43.2 ± 2.1 kcal/mol, ΔE -11.8 ± 0.5 kcal/mol
* C1=CC2CP=C12.F, barrier 68.7 ± 0.5 kcal/mol, ΔE 42.4 ± 0.5 kcal/mol  (loss of hydrogen fluoride)